Calculated relative energies of isomers, kcal/mol (gas phase, no zero-point energy; best shapes found; from a machine-learned potential, ±0.8 kcal/mol)

CC(=O)OC(=O)/N=C(\N)CCl < CC(=O)OC1(Cl)N=C(N)CO1 < CC(=N)N(Cl)C(=O)OC(C)=O < C=C(N)N(Cl)C(=O)OC(C)=O < CC1OCC(=N)N(Cl)C(=O)O1 < C=C1NC(O)(OC(C)=O)N1Cl
0, 13, 39, 45, 54, 61